Ring closure (ring of 5), calculated (gas phase, electronic energies; machine-learned potential)

(barrier, reaction energy; kcal/mol)
C=C=C=NC(=O)CCl>>C=C1[C]N=C(CCl)O1  33.1 ± 0.6  +23.4 ± 2.1
C#CNC1=C=C(C)C=C(C)C1>>CC1=CC(C)=C2C=[C-][NH+]=C2C1  12.0 ± 0.8  -38.6 ± 0.8
C=C(C)C(=O)/C(N)=C\O>>CC1=C([O-])C(=[NH2+])C(O)C1  41.8 ± 0.6  +2.4 ± 0.7
CNN1CCC=C=C1F>>C[NH+]1C2[C-]=C(F)N1CC2  28.3 ± 0.6  +26.0 ± 0.6
C#CNC(C)=O>>Cc1[nH+][c-]co1  26.8 ± 0.4  +18.3 ± 0.4
O=C=C(Cl)OC1C=NC=N1>>[O-]C1=C(Cl)OC2C=NC=[N+]12  12.0 ± 0.7  +3.2 ± 2.1